Easiest reactions found, calculated (electronic energies, gas phase; reactants and products apart; closed-shell steps only)

reactant: CC/C=C/COCC
product: C=CCCC.CC=O
barrier: 47.6 ± 0.4 kcal/mol
reaction energy: 4.4 ± 0.3 kcal/mol

reactant: CC/C=C/COCC
product: C=C.CC/C=C/CO
barrier: 71.7 ± 0.3 kcal/mol
reaction energy: 18.3 ± 0.3 kcal/mol

reactant: CC/C=C/COCC
product: CCCC1CCOC1
barrier: 78.2 ± 2.0 kcal/mol
reaction energy: -15.5 ± 0.3 kcal/mol

reactant: CC/C=C/COCC
product: CC.CC/C=C/C=O
barrier: 91.1 ± 2.0 kcal/mol
reaction energy: -0.8 ± 0.3 kcal/mol

reactant: CC/C=C/COCC
product: CCC[C@H]1CO[C@H]1C
barrier: 97.6 ± 0.3 kcal/mol
reaction energy: -0.3 ± 0.3 kcal/mol

reactant: N#C/C=C/ON.O=CSC1CN1
product: N=C=C[C@H](ON)[C@@H]1N[C@H]1SC=O
barrier: 85.9 ± 0.9 kcal/mol
reaction energy: 2.2 ± 0.8 kcal/mol

reactant: N#C/C=C/ON.O=CSC1CN1
product: N#CC[C@H](ON)[C@@H]1N[C@@H]1SC=O
barrier: 89.0 ± 0.9 kcal/mol
reaction energy: -20.3 ± 0.8 kcal/mol

reactant: O=C1CCOC(=S)C1
product: O=C1C=C(S)OCC1
barrier: 49.8 ± 0.6 kcal/mol
reaction energy: 1.4 ± 0.6 kcal/mol

reactant: O=C1CCOC(=S)C1
product: C=CC(=O)CC(=O)S
barrier: 60.9 ± 0.6 kcal/mol
reaction energy: 2.6 ± 0.6 kcal/mol

reactant: O=C1CCOC(=S)C1
product: OC1=CC(=S)OCC1
barrier: 64.5 ± 0.6 kcal/mol
reaction energy: 1.5 ± 0.6 kcal/mol

reactant: O=C1CCOC(=S)C1
product: C=C(S)OCC=C=O
barrier: 69.1 ± 0.6 kcal/mol
reaction energy: 35.8 ± 0.6 kcal/mol

reactant: O=C1CCOC(=S)C1
product: OC1=CCOC(=S)C1
barrier: 70.2 ± 0.6 kcal/mol
reaction energy: 10.0 ± 0.6 kcal/mol

reactant: O=C1CCOC(=S)C1
product: O=CCC(=O)CC=S
barrier: 72.8 ± 0.6 kcal/mol
reaction energy: 14.6 ± 0.6 kcal/mol

reactant: O=C1CCOC(=S)C1
product: C=CC(=O)CC(O)=S
barrier: 75.8 ± 0.6 kcal/mol
reaction energy: 5.8 ± 0.6 kcal/mol